[1,2] shift of a group, calculated reaction energy (gas phase, no zero-point energy; closed-shell steps only; machine-learned potential)

(reaction energy; kcal/mol)
CNn1nc(F)oo[pH]1 | CNN1N=C(F)O[PH]1=O | -99.1 ± 0.6
FC12COB1CC(=S)O2 | FC1=[O+]C(=S)C[B-]12CO2 | 18.1 ± 0.6
O=C[C@@]1(PO)O[C@@H](F)C1=O | O=CC1=[PH](O)C(=O)C(F)O1 | 10.5 ± 0.7
C/C([SiH3])=C(/N)C(S)Cl | C/C([SiH3])=C(/N)[CH-][SH+]Cl | 26.0 ± 0.6
C#CC(C)C(=O)N=O | C#CC(C)[N+]([O-])=C=O | 18.3 ± 2.1
O[C@@H]1PNOC[C@@H]1Cl | N=[PH]1OCC(Cl)C1O | -47.7 ± 0.6
C=C1CCC(O)PN1O | C=C1CCC(O)[PH](O)=N1 | -50.4 ± 0.6
O=[N+]([O-])C(O)Cl | O=NOC(O)Cl | -3.3 ± 0.4
O=C(F)C[N+](=O)[O-] | O=NOCC(=O)F | -1.3 ± 0.5
C[N+]1=C=[N+](C)C(N([O-])[O-])=C1 | Cn1[c-][n+](C)cc1ON=O | 0.2 ± 0.7
CP(C)C(O)Cl | CP(C)(O)=CCl | 3.0 ± 0.4
CC(C)C(O)(O)PCN | C=[PH](N)C(O)(O)C(C)C | 13.9 ± 0.6